Substituent effects on [R]C1C=CCC1 with phosphaethene (addition), computed (gas phase, no zero-point energy; relative to separate molecules; lowest routes found; machine-learned potential, ±0.7 kcal/mol)

R = cyanomethyl: C=P.N#CCC1C=CCC1 → N#CCC1=CC(CP)CC1

R,barrier / kcal/mol,reaction energy / kcal/mol
dihydroxyboryl,19.4,-29.2
ethyl,20.7,-27.5
isopropyl,20.8,-27.6
4-chlorophenyl,20.9,-29.5
2-oxopropyl,21.0,-26.5
H,21.3,-25.4
methoxycarbonyl,21.5,-27.4
2-hydroxyethyl,21.6,-28.7
chloromethyl,21.8,-26.0
cyanomethyl,21.9,-25.4
cyano,21.9,-27.6
methoxy,23.0,-30.6